Computed reactions and their energies (gas phase, no zero-point energy; reactants and products apart; closed-shell steps only; machine-learned potential)

Start: B/C(F)=N/C(O)CC
* CCC(O)[N+]#C[BH2-]F, ΔE = -30.2 ± 0.6 kcal/mol  ([1,2] shift of a group)
* C=C.O/C=[N+]1/[BH2-]C1F, ΔE = +24.5 ± 0.6 kcal/mol  (loss of ethylene)


Start: C=CC1=CNO1.CC(=C=O)CO
* C[C@]1(CO)CC=C2ON[C@@H]2C1=O, ΔE = -43.7 ± 0.8 kcal/mol  ([4+2] cycloaddition)
* C=C[C@]1([C@@](C)(C=O)CO)C=NO1, ΔE = -33.3 ± 0.8 kcal/mol  (addition)


Start: CO[C@]1(C)C[C@@H](O)C[C@@H]1C
* C=C1C[C@@H](O)C[C@@H]1C.CO, ΔE = +18.0 ± 0.4 kcal/mol  (loss of methanol)
* COC(C)(CC=O)C(C)C, ΔE = +10.0 ± 0.4 kcal/mol
* COC(C)(C)C(C)CC=O, ΔE = +7.2 ± 0.4 kcal/mol
* C.COC1=C(C)CC(O)C1, ΔE = +17.2 ± 0.4 kcal/mol  (loss of methane)


Start: C=C=CCCC.O=C1SNC1F
* C=C[C@H](CCC)N1SC(=O)[C@H]1F, ΔE = -32.4 ± 0.8 kcal/mol  (addition)


Start: CCC1(CO)CC(P)=CCO1
* CC[C@]12CO[C@](P)(CCO1)C2, ΔE = -6.1 ± 0.8 kcal/mol
* CC[C@]12CO[C@H](CO1)[C@H](P)C2, ΔE = -4.5 ± 0.8 kcal/mol
* CCC1(CO)CC(=P)CCO1, ΔE = +2.5 ± 0.8 kcal/mol  ([1,3] hydrogen shift)
* C/C=C(\CO)C/C(P)=C\CO, ΔE = +17.3 ± 0.8 kcal/mol
* CC/C(=C/O)C/C(P)=C\CO, ΔE = +14.4 ± 0.8 kcal/mol
* C=O.CCC1CC(P)=CCO1, ΔE = +20.1 ± 0.8 kcal/mol  (loss of formaldehyde)


Start: CN/C=C(/C)O/C(Cl)=C(\C)S
* CC1=CN(C)[C@](Cl)([C@H](C)S)O1, ΔE = -22.3 ± 0.8 kcal/mol
* C/N=C/[C@]1(C)O[C@]1(Cl)[C@@H](C)S, ΔE = -2.5 ± 0.8 kcal/mol
* C/C(S)=C/Cl.C/N=C/C(C)=O, ΔE = -1.3 ± 0.8 kcal/mol
* C/C=C/NC.C=C(S)C(=O)Cl, ΔE = +2.0 ± 0.8 kcal/mol